Partners for CCCl: lowest computed barriers found (electronic energies, gas phase; relative to separate molecules; products apart, ions in contact; closed-shell steps only; machine-learned potential)

barrier and reaction energy in kcal/mol
borane → BCCCl.[H][H]   18.3 ± 0.3   3.1 ± 0.3
formaldehyde oxide → C=O.CC[Cl+][O-]   18.9 ± 0.5   -8.1 ± 0.4
methylenetrimethylphosphorane → CC(Cl)P(C)(C)(C)C   32.1 ± 0.6   1.2 ± 0.6
phosphaethene → C=CCl.CP   37.6 ± 0.3   1.0 ± 0.3
hydrazoic acid → CC[Cl+][NH-].N#N   43.4 ± 0.4   22.0 ± 0.4
hydroxyborane → CC(Cl)BO.[H][H]   44.9 ± 0.3   0.9 ± 0.3
hydrazine → CC[NH2+]N.[Cl-]   50.8 ± 0.4   -12.2 ± 0.3
hydrogen peroxide → CCOO.Cl   53.0 ± 0.4   0.1 ± 0.3
methanol → CCOC.Cl   53.3 ± 0.4   2.2 ± 0.3
2-methoxybutadiene → CO/C(C)=C/CC(C)Cl   53.9 ± 2.1   -23.7 ± 0.6
water → CCO.Cl   56.8 ± 0.3   7.3 ± 0.3
1-methoxybutadiene → C=C[C@@H](COC)[C@@H](C)Cl   57.1 ± 2.1   -19.3 ± 0.6
hydrogen fluoride → CCF.Cl   57.2 ± 0.3   5.7 ± 0.3
methyl azide → CCN=[N+]=NC.[Cl-]   58.6 ± 0.5   29.5 ± 0.5
pyrrole → CCc1ccc[nH]1.Cl   59.1 ± 0.6   -6.7 ± 0.6
silane → CC.[SiH3]Cl   70.5 ± 0.3   -35.7 ± 0.3